Lowest calculated barriers found (electronic energies, gas phase; reactants and products apart; closed-shell steps only; machine-learned potential)

C#C/C=C\CO.CN(N)SN

| product | barrier (kcal/mol) | reaction energy (kcal/mol) | kind |
|---|---|---|---|
| CN([NH2+]/C=[C-]\C=C/CO)SN | 35.7 ± 0.8 | 33.8 ± 0.8 | addition |


C=C[C@H](P)[C@](C)(SC)C(C)=O

| product | barrier (kcal/mol) | reaction energy (kcal/mol) | kind |
|---|---|---|---|
| CS[C@@]1(C)C(P)=CC[C@]1(C)O | 60.2 ± 0.8 | -5.4 ± 0.8 |  |
| C=C[C@@H]1PO[C@@H](C)[C@@]1(C)SC | 70.2 ± 0.8 | -12.8 ± 0.8 |  |
| CS[C@]1(C)C(=O)C[C@@H](C)[C@@H]1P | 89.2 ± 0.8 | -20.2 ± 0.8 |  |


C#CC1C=CCC1=O

| product | barrier (kcal/mol) | reaction energy (kcal/mol) | kind |
|---|---|---|---|
| C=C1[C@H]2C(=O)C=C[C@@H]12 | 57.1 ± 0.5 | -1.2 ± 0.3 |  |
| C#C/C(C=O)=C/C=C | 62.4 ± 2.0 | 14.3 ± 0.3 |  |
| C1=Cc2ccoc2C1 | 67.1 ± 0.3 | -22.9 ± 0.3 |  |
| C1=COC2CC=CC=12 | 71.7 ± 0.3 | 39.1 ± 0.4 |  |


CO/C=C(O)/C=N/N

| product | barrier (kcal/mol) | reaction energy (kcal/mol) | kind |
|---|---|---|---|
| CO/C=C(\O)C#N.N | 64.5 ± 0.6 | -13.3 ± 0.6 | loss of ammonia |
| CO/C=C(\O)CN=N | 75.6 ± 0.6 | 12.2 ± 0.6 | [1,3] hydrogen shift |
| COCC(=O)/C=N/N | 78.4 ± 0.6 | -4.3 ± 0.6 |  |
| NN/C=C(/O)C1CO1 | 81.7 ± 0.6 | 20.0 ± 0.6 |  |


OC(F)(Cl)C(=S)C1=CC1

| product | barrier (kcal/mol) | reaction energy (kcal/mol) | kind |
|---|---|---|---|
| Cl.O=C(F)C(=S)C1=CC1 | 35.2 ± 0.6 | 2.3 ± 0.6 | loss of hydrogen chloride |
| F.O=C(Cl)C(=S)C1=CC1 | 46.6 ± 0.6 | 5.0 ± 0.6 | loss of hydrogen fluoride |
| O=C(F)Cl.S=C=C1CC1 | 49.2 ± 0.6 | -3.7 ± 0.6 |  |
| OC(F)(Cl)C(S)=C1C=C1 | 50.5 ± 0.6 | 4.2 ± 0.6 | [1,5] hydrogen shift |


C/C(C=O)=C(/Br)C(C)Cl

| product | barrier (kcal/mol) | reaction energy (kcal/mol) | kind |
|---|---|---|---|
| C=C(C=O)/C(Br)=C/C.Cl | 47.2 ± 0.6 | 18.0 ± 0.6 | loss of hydrogen chloride |